Lowest calculated barriers found (gas phase, no zero-point energy; products apart; closed-shell steps only; machine-learned potential, ±0.6 kcal/mol)

reactant: N[C@H]1NNC=N[C@@H]1O
product: N=C/N=C\O.N=CN
barrier: 45 kcal/mol
reaction energy: -7 kcal/mol

reactant: N[C@H]1NNC=N[C@@H]1O
product: N=CNNC(N)C=O
barrier: 45 kcal/mol
reaction energy: 11 kcal/mol

reactant: N[C@H]1NNC=N[C@@H]1O
product: O[C@H]1N[C@H]2NN[C@@H]1N2
barrier: 60 kcal/mol
reaction energy: 9 kcal/mol

reactant: N[C@H]1NNC=N[C@@H]1O
product: NC1C=NC=NN1.O
barrier: 61 kcal/mol
reaction energy: 12 kcal/mol

reactant: N[C@H]1NNC=N[C@@H]1O
product: N=CC(O)/N=C\NN
barrier: 75 kcal/mol
reaction energy: 23 kcal/mol

reactant: N[C@H]1NNC=N[C@@H]1O
product: [NH3+]C1NNC=N[C-]1O
barrier: 77 kcal/mol
reaction energy: 73 kcal/mol